[1,3] hydrogen shift, calculated (electronic energies, gas phase; closed-shell steps only)

barrier, reaction energy in kJ/mol
- CC(=O)CC(=O)CC(=O)O → CC(=O)CC(=O)C=C(O)O: 281 ± 2, 50 ± 2
- C=C(C)CC(=O)CS(C)=O → C=C(C)C/C([O-])=C/[S+](C)O: 182 ± 3, 52 ± 3
- CC(=O)CCC(=O)O → C=C(O)CCC(=O)O: 292 ± 1, 47 ± 1
- CC(=O)Cc1cccs1 → C/C(O)=C\c1cccs1: 267 ± 3, 33 ± 3
- NCCC(=O)CS → NCC/C(O)=C\S: 274 ± 2, 27 ± 2
- O=CSC(N=O)S/N=C1/CO1 → O=CS/C(=N/O)S/N=C1/CO1: 253 ± 3, -68 ± 3
- CC(=O)CC(=O)CC(=O)OO → CC(=O)C/C(O)=C\C(=O)OO: 252 ± 2, 19 ± 2
- CC1(N)CO/C1=C(\N)C#N → CC1([NH3+])[CH-]O/C1=C(\N)C#N: 299 ± 3, 283 ± 3
- Cc1ccc(CC(=O)CB(O)O)cc1 → Cc1ccc(/C=C(/O)CB(O)O)cc1: 286 ± 4, 50 ± 4
- CN(C)CC(=O)CCC#N → CN(C)/C=C(/O)CCC#N: 288 ± 3, 38 ± 3